O=C/C=C\S with 9 partners: lowest calculated barriers found (gas phase, no zero-point energy; relative to separate molecules; products apart, ions in contact; from a machine-learned potential, ±3 kJ/mol)

- imidazole → O=C/C=C\[S-].c1c[nH+]c[nH]1 (barrier 17 kJ/mol, reaction energy +2 kJ/mol)
- phenol → O=C[C@H]1[C@@H](S)[C@@H]2C=C[C@H]1C(O)=C2 (barrier 163 kJ/mol, reaction energy +35 kJ/mol)
- nitrone → CN1C[C@H](C=O)[C@H](S)O1 (barrier 63 kJ/mol, reaction energy -106 kJ/mol)
- methyl vinyl ether → CO[C@H](C)[C@@H](C=O)C=S (barrier 86 kJ/mol, reaction energy -72 kJ/mol)
- ozone → O=C[C@H]1OOO[C@H]1S (barrier 39 kJ/mol, reaction energy -190 kJ/mol)
- methylenetrimethylphosphorane → CP(C)(C)(C)OC=C=CS (barrier 87 kJ/mol, reaction energy -4 kJ/mol)
- methanethiol → CSC(S)/C=C\O (barrier 94 kJ/mol, reaction energy -46 kJ/mol)
- hydrogen peroxide → O.O=C/C=C\[SH]=O (barrier 163 kJ/mol, reaction energy -149 kJ/mol)
- trimethylphosphine → CP1(C)(C)SCC1C=O (barrier 192 kJ/mol, reaction energy -32 kJ/mol)